Calculated reactions, lowest barriers found (gas phase, electronic energies; reactants and products apart; closed-shell steps only; machine-learned potential)

reaction, barrier, reaction energy (kcal/mol)
COC(C)=S.NNC(N)S>>CO[C@@](C)(S)S[C@@H](N)NN,35.4 ± 0.7,-2.5 ± 0.7
C=C[C@@](O)(C=O)[C@H](C)S>>C=C/C(O)=C/O.CC=S,37.4 ± 0.6,25.6 ± 0.6
C=C[C@@](O)(C=O)[C@H](C)S>>C/C=C(\O)C=O.CC=S,39.7 ± 0.6,11.8 ± 0.6
C=C[C@@](O)(C=O)[C@H](C)S>>C/C=C(/O)C=O.C=CS,52.2 ± 0.6,18.1 ± 0.6
C=C[C@@](O)(C=O)[C@H](C)S>>C[C@@H]1S[C@H](C)[C@@]1(O)C=O,53.7 ± 2.1,-6.0 ± 0.6
C=C[C@@](O)(C=O)[C@H](C)S>>C=CC(=O)C(C)S.[C-]#[O+].[H][H],66.0 ± 0.7,22.3 ± 0.6
C=C[C@@](O)(C=O)[C@H](C)S>>C.C=CC(O)(C=O)C=S,93.1 ± 0.7,20.9 ± 0.6
CC(=O)C(=O)F.O=C1OCC1Cl>>C=C(O[C@@]1(O)OC[C@H]1Cl)C(=O)F,38.7 ± 0.8,5.2 ± 0.8
CC(=O)C(=O)F.O=C1OCC1Cl>>CC(O)(OC1=C(Cl)CO1)C(=O)F,42.0 ± 0.8,20.3 ± 0.8
C=C(OC(C)O)C(F)=S>>CC(=O)C(F)=S.CC=O,34.6 ± 0.7,5.5 ± 0.6
C=C(OC(C)O)C(F)=S>>C=C(O)C(F)=S.CC=O,44.3 ± 0.6,6.8 ± 0.6
C=C(OC(C)O)C(F)=S>>CC1OC/C(=C(/F)S)O1,57.5 ± 0.6,1.0 ± 0.6
C=C(OC(C)O)C(F)=S>>C[C@@H]1OC[C@@H](C(F)=S)O1,72.0 ± 0.6,-5.0 ± 0.6
C=C(OC(C)O)C(F)=S>>C=COC(=C)C(F)=S.O,75.4 ± 0.6,20.9 ± 0.6
C=C(CCO)C(C)Br>>C=C(C)C(C)Br.C=O,44.6 ± 0.6,17.9 ± 0.6
C=C(CCO)C(C)Br>>Br.C=CC(=C)CCO,49.5 ± 0.6,18.9 ± 0.6
C=C(CCO)C(C)Br>>C[C@@H](Br)[C@]1(C)CCO1,64.6 ± 0.6,3.5 ± 0.6
C=C(CCO)C(C)Br>>C[C@@H](Br)[C@@]1(C)CCO1,64.7 ± 0.6,3.9 ± 0.6
C=C(CCO)C(C)Br>>C=CC(=C)C(C)Br.O,69.5 ± 0.6,10.0 ± 0.6
C=C(CCO)C(C)Br>>C[C@@H](Br)[C@@H]1CCOC1,71.0 ± 0.6,-7.7 ± 0.6
C=C(CCO)C(C)Br>>C=CC(C)(Br)CCO,77.7 ± 0.6,2.5 ± 0.6
C=C(CCO)C(C)Br>>C[C@@H](Br)[C@H]1CCOC1,78.6 ± 0.6,-7.8 ± 0.6
C[C@@]12C[C@@H](CO1)O2>>C=C(C)OCC=O,33.8 ± 0.3,-6.3 ± 0.3
C[C@@]12C[C@@H](CO1)O2>>C=CCOC(C)=O,51.5 ± 0.3,-26.3 ± 0.3
C[C@@]12C[C@@H](CO1)O2>>CC1=CC(CO)O1,58.6 ± 0.4,6.0 ± 0.3
C[C@@]12C[C@@H](CO1)O2>>C=C1CC(CO)O1,61.1 ± 0.4,1.8 ± 0.3
CNC(PS)C(C)(C)C>>CNCC(C)(C)C.P=S,64.3 ± 0.7,21.0 ± 0.6
CNC(PS)C(C)(C)C>>CN[PH](S)=CC(C)(C)C,71.6 ± 0.6,19.4 ± 0.6
CNC(PS)C(C)(C)C>>CNC(=P)C(C)(C)C.S,71.6 ± 0.6,23.8 ± 0.6
CNC(PS)C(C)(C)C>>CC(C)C.CN/C=P\S,75.0 ± 0.7,11.0 ± 0.6
CNC(PS)C(C)(C)C>>C/N=C/PS.CC(C)C,105.0 ± 0.6,17.8 ± 0.6
CNC1=P2(C)OC12.S/C(=C/Cl)[C-]1C2O[S+]12>>C/N=C1/[C@@H]([C@@]2(/C(S)=C\Cl)COS2)OP1C,30.2 ± 1.1,-25.2 ± 1.1
CNC1=P2(C)OC12.S/C(=C/Cl)[C-]1C2O[S+]12>>CN(C1=P2(C)OC12)C1OS/C1=C(/S)CCl,57.2 ± 1.1,-22.8 ± 1.1
C[C@@]1(N)[C@H](O)[C@@H]1SSN>>C/C(N)=C/C(O)SSN,36.3 ± 0.6,-12.6 ± 0.7
C[C@@]1(N)[C@H](O)[C@@H]1SSN>>CC(N)(/C=C\O)S(N)=S,39.8 ± 0.8,-3.1 ± 0.6
C[C@@]1(N)[C@H](O)[C@@H]1SSN>>C=C(N)C(O)CSSN,52.7 ± 0.6,-9.4 ± 0.6
NCC(S)=C=C(P)CO>>NC/C(S)=C/C(=P)CO,46.4 ± 0.6,-13.1 ± 0.6
NCC(S)=C=C(P)CO>>NCC(=S)/C=C(\P)CO,46.5 ± 0.6,-11.8 ± 0.6
NCC(S)=C=C(P)CO>>NCC(=S)/C=C(/P)CO,47.9 ± 0.6,-11.8 ± 0.6
NCC(S)=C=C(P)CO>>NCC#CC(=P)CO.S,53.5 ± 0.6,20.8 ± 0.6
NCC(S)=C=C(P)CO>>NCC1=C(C(P)CO)S1,56.2 ± 0.6,13.5 ± 0.7
NCC(S)=C=C(P)CO>>NCC(=S)C#CCO.P,62.6 ± 0.7,25.2 ± 0.6
NCC(S)=C=C(P)CO>>C=N.OCC(P)=C=CS,80.0 ± 2.1,25.9 ± 0.6
NCC(S)=C=C(P)CO>>C=O.NCC(S)=C=CP,90.5 ± 0.6,20.5 ± 0.6
CC(S)Cc1ccc(Cl)o1>>C[C@@H]1C[C@@]2(C=C[C@H](Cl)O2)S1,49.9 ± 0.7,9.0 ± 0.7
CC(S)Cc1ccc(Cl)o1>>C[C@@H]1C[C@@H]2OC(Cl)=C[C@H]2S1,61.5 ± 2.1,13.3 ± 0.7
CC(S)Cc1ccc(Cl)o1>>C=C1CC=C(Cl)O1.C=CS,69.2 ± 0.7,42.0 ± 0.7
CC(S)Cc1ccc(Cl)o1>>CC(S)CC=C=CC(=O)Cl,78.0 ± 0.7,18.4 ± 0.7
CC(S)Cc1ccc(Cl)o1>>CC=S.Cc1ccc(Cl)o1,78.9 ± 0.7,22.1 ± 0.7
CC(S)Cc1ccc(Cl)o1>>C[C@@]1(S)C[C@@]12C=C[C@H](Cl)O2,78.9 ± 0.7,23.5 ± 0.7
CC(S)Cc1ccc(Cl)o1>>S[C@H]1C[C@@]2(C=C[C@@H](Cl)O2)C1,80.0 ± 0.7,16.8 ± 0.7
CC(S)Cc1ccc(Cl)o1>>C[C@@H](S)/C=C1/C=C[C@@H](Cl)O1,87.6 ± 0.7,8.4 ± 0.7
CC(S)Cc1ccc(Cl)o1>>C.S=CCc1ccc(Cl)o1,93.0 ± 2.1,21.9 ± 0.7
CCOC1(C)OCP1>>C=P.CCOC(C)=O,40.9 ± 0.6,-10.3 ± 0.6
CCOC1(C)OCP1>>C=O.CCOC(C)=P,44.8 ± 0.6,11.9 ± 0.6
CCOC1(C)OCP1>>CC1=PCO1.CCO,47.8 ± 0.6,11.8 ± 0.6
CCOC1(C)OCP1>>CCO/C(C)=P/CO,59.5 ± 0.6,-3.2 ± 0.6
CCOC1(C)OCP1>>CCO/C(C)=P\CO,60.9 ± 0.6,0.0 ± 0.6